Computed reactant, transition state and product (gas phase, electronic energies; from a machine-learned potential, ±2 kJ/mol)

O=[N+]([O-])CC1CC1 → O=NOCC1CC1 ([1,2] shift of a group)

Start (Å)
C 0.20 0.31 -1.10
N -0.64 1.55 -1.20
O -0.06 2.62 -1.09
O -1.84 1.40 -1.34
C 0.48 0.03 0.34
C 0.61 -1.41 0.77
C -0.59 -0.61 1.17
H -0.38 -0.48 -1.57
H 1.11 0.52 -1.67
H 1.13 0.75 0.82
H 1.35 -1.64 1.52
H 0.48 -2.17 0.02
H -1.53 -0.83 0.67
H -0.68 -0.29 2.19

Saddle point (Å), 261 kJ/mol above the start
C 0.33 0.16 -1.04
N -0.44 2.05 -1.06
O -0.51 3.19 -1.44
O -1.45 1.27 -1.26
C 0.52 -0.09 0.36
C 0.47 -1.56 0.77
C -0.62 -0.65 1.16
H -0.29 -0.55 -1.58
H 1.15 0.56 -1.61
H 1.23 0.55 0.87
H 1.20 -1.86 1.52
H 0.29 -2.29 -0.01
H -1.56 -0.72 0.64
H -0.68 -0.33 2.19

Product (Å), +12 kJ/mol from the start
C 0.14 0.20 -1.04
N 0.32 2.49 -1.32
O -0.24 3.52 -1.42
O -0.59 1.42 -1.21
C 0.32 -0.15 0.40
C 0.35 -1.61 0.78
C -0.83 -0.76 1.15
H -0.45 -0.56 -1.55
H 1.10 0.30 -1.55
H 0.97 0.51 0.96
H 1.02 -1.91 1.56
H 0.22 -2.33 -0.02
H -1.75 -0.91 0.60
H -0.96 -0.49 2.18

Changing bonds at start, saddle and product (Å; atoms numbered as listed): C1–N2 1.50, 2.04, 2.32; C1–O4 2.33, 2.11, 1.44


CC1(C)OCC/C1=C\F → C=C(C)/C(=C/F)CCO

Start (Å)
C 0.18 -1.83 0.15
C -0.13 -0.48 -0.49
C 0.23 -0.48 -1.96
O -1.54 -0.21 -0.40
C -1.78 0.45 0.83
C -0.61 1.42 0.99
C 0.49 0.67 0.29
C 1.78 0.93 0.36
F 2.25 1.96 1.09
H -0.13 -1.84 1.20
H -0.35 -2.62 -0.38
H 1.25 -2.03 0.11
H 1.29 -0.71 -2.10
H -0.36 -1.24 -2.48
H 0.02 0.49 -2.41
H -1.80 -0.27 1.66
H -2.75 0.93 0.76
H -0.38 1.66 2.02
H -0.82 2.36 0.46
H 2.57 0.38 -0.15

Saddle point (Å), 280 kJ/mol above the start
C -0.57 -1.74 -0.62
C 0.06 -0.47 -0.70
C 0.33 0.16 -2.03
O -1.58 0.47 -0.23
C -1.32 1.01 1.05
C 0.18 1.31 1.06
C 0.78 0.07 0.48
C 1.81 -0.61 0.98
F 2.51 -0.16 2.03
H -0.36 -2.36 0.24
H -1.56 -0.82 -0.29
H -0.79 -2.26 -1.55
H 1.25 -0.27 -2.43
H 0.45 1.24 -1.95
H -0.48 -0.06 -2.72
H -1.92 1.91 1.21
H -1.56 0.29 1.83
H 0.57 1.53 2.05
H 0.38 2.17 0.41
H 2.19 -1.55 0.59

Product (Å), +45 kJ/mol from the start
C -0.28 -1.99 -0.86
C 0.24 -0.76 -0.84
C 0.37 0.08 -2.09
O -2.07 0.99 0.13
C -1.20 1.27 1.21
C 0.28 1.23 0.82
C 0.73 -0.15 0.42
C 1.56 -0.87 1.17
F 2.04 -0.41 2.35
H -0.41 -2.55 0.05
H -1.94 0.08 -0.13
H -0.60 -2.44 -1.79
H 1.39 0.43 -2.21
H -0.28 0.95 -2.03
H 0.10 -0.50 -2.96
H -1.46 2.27 1.55
H -1.38 0.57 2.04
H 0.87 1.57 1.66
H 0.43 1.92 -0.01
H 1.95 -1.84 0.92

Bond lengths, start to saddle to product (Å; atoms in order): C1–H11 1.09, 1.39, 2.74; C2–O4 1.44, 1.94, 3.05; O4–H11 2.68, 1.28, 0.96